Computed reactions, easiest found (gas phase, no zero-point energy; reactants and products apart; machine-learned potential)

reaction, barrier, reaction energy (kcal/mol)
CC1=C(F)NCCC1Cl -> CC1=CCCNC1(F)Cl | 27.5 ± 0.6 | -0.3 ± 0.6
CC1=C(F)NCCC1Cl -> CC1=C=NCCC1Cl.F | 77.5 ± 0.6 | +52.1 ± 0.6
CC1=C(F)NCCC1Cl -> C[C@]12[C@@H](Cl)CCN1[C@@H]2F | 78.1 ± 0.6 | +20.7 ± 0.6
CC1=C(F)NCCC1Cl -> C=C[C@H](Cl)[C@@H](C)C(=N)F | 78.8 ± 0.6 | +10.6 ± 0.6
CC1=C(F)NCCC1Cl -> C[C@]12[C@@H](Cl)C[C@H]1N[C@H]2F | 99.2 ± 2.1 | +32.6 ± 0.6
COCC(C)C(=O)Br -> Br.COCC(C)=C=O | 39.4 ± 0.6 | +30.6 ± 0.6
COCC(C)C(=O)Br -> COCC(C)Br.[C-]#[O+] | 75.8 ± 0.6 | +9.4 ± 0.6
COCC(C)C(=O)Br -> COC/C(C)=C(/O)Br | 80.7 ± 0.6 | +19.8 ± 0.6
COCC(C)C(=O)Br -> C[C@H]1COC[C@]1(O)Br | 84.0 ± 0.6 | -1.1 ± 0.6
CNN1SC(C)=C1C.OCN(F)Cl -> CNN1S[C@H](C)[C@@]1(C)OCN(F)Cl | 28.5 ± 0.9 | -17.9 ± 0.9
FC1=N[C@]2(Cl)[C@@H](C=C=S)[C@H]12 -> FC1=CC(C=C=S)C(Cl)=N1 | 23.4 ± 0.8 | -41.0 ± 0.7
FC1=N[C@]2(Cl)[C@@H](C=C=S)[C@H]12 -> FC1N=C(Cl)/C1=C\C=C=S | 61.2 ± 2.1 | -22.8 ± 0.7
CC#CN(CC)OC(=O)OC -> CC#C/N=C/C.COC(=O)O | 33.4 ± 0.8 | -31.0 ± 0.8
CC#CN(CC)OC(=O)OC -> CCN=C=C(C)OC(=O)OC | 35.8 ± 0.8 | -43.5 ± 0.8
CC#CN(CC)OC(=O)OC -> C=C.CC=C=NOC(=O)OC | 49.7 ± 0.8 | +11.1 ± 0.8
C#CNC(O)C(C)C -> C=C=N.CC(C)C=O | 33.4 ± 0.6 | -1.7 ± 0.6
C#CNC(O)C(C)C -> C#CN.CC(C)C=O | 47.2 ± 0.6 | +12.4 ± 0.6
C#CNC(O)C(C)C -> C#C/N=C/C(C)C.O | 52.5 ± 0.6 | +10.5 ± 0.6
C#CNC(O)C(C)C -> C#C/N=C\C(C)C.O | 53.0 ± 0.6 | +11.1 ± 0.6